Calculated barriers (electronic energies, gas phase; relative to separate molecules; from a machine-learned potential, ±0.02 eV)

CC1=C[NH:3][C:4]1=O.C[Si@@:1]1(S)[C@H](O)[CH2:2]1 → CC1=C[NH:3][Si@:1](C)(S)[C@H](O)[CH2:2][C:4]1=O (two become one): broken Si1–C2, N3–C4; formed Si1–N3, C2–C4; Ea = 0.44 eV

C[C:2]1=[CH:3]NC1=O.C[Si@]1([SH:1])C[C@H]1O → C[Si@]1([S:1][C@@H:3]2NC(=O)[C@H:2]2C)C[C@H]1O (addition): broken S1–H4; formed S1–C3, H4–C2; Ea = 0.98 eV

* * *

C/C(N=[CH2:1])=[CH:2]\P → CC1=N[CH2:1][CH:2]1P (ring closure (ring of 4)): formed C1–C2; Ea = 1.56 eV

C/C(=C\[PH2:2])N=[CH2:1] → C/C(C=[PH:2])=N/[CH3:1] ([1,5] hydrogen shift): broken P2–H3; formed C1–H3; Ea = 2.41 eV

C=N/[C:1](C)=C/[PH2:2] → C=N[CH:1](C)C=[PH:2] ([1,3] hydrogen shift): broken P2–H3; formed C1–H3; Ea = 2.76 eV

* * *

O=C1CS[CH:1]([Br:2])[CH2:3]1 → O=C1CS[CH:1]=[CH:3]1.[BrH:2] (loss of hydrogen bromide): broken C1–Br2, C3–H4; formed Br2–H4; Ea = 1.67 eV

O=[C:1]1CS[CH:2]([Br:3])[CH2:4]1 → O=[C:1](CS[CH:2]=[CH2:4])[Br:3] (rearrangement): broken C1–C4, C2–Br3; formed C1–Br3; Ea = 2.08 eV

BrC1CC(=[O:1])[CH2:2]S1 → BrC1CC([OH:1])=[CH:2]S1 ([1,3] hydrogen shift): broken C2–H3; formed O1–H3; Ea = 3.19 eV

BrC1SCC(=[O:1])[CH2:2]1 → BrC1SCC([OH:1])=[CH:2]1 ([1,3] hydrogen shift): broken C2–H3; formed O1–H3; Ea = 3.19 eV